Hydrogen transfer between molecules, calculated (gas phase, electronic energies; relative to separate molecules; products in contact; closed-shell steps only)

reaction energy, barrier in kJ/mol
- CCC1C=NO1.NC(S)=C=C=S → CCC1=C[N-]O1.NC(S)=C=C=[SH+]: 216 ± 9, 236 ± 12
- CN(P)CCO.N=C=C(S)C=N → CN([PH-])CCO.N=CC(=[SH+])C=N: 27 ± 9, 102 ± 9
- O=CC[SiH3].[CH2-][S+](C)C → C[S+](C)C.[O-]/C=C\[SiH3]: -44 ± 2, 31 ± 2
- CC1=C(S)ON1S.O=C=NC#CF → CC1=C([S-])ON1S.O=C=[N+]=C=CF: 21 ± 9, 66 ± 4
- CC1CNN1.N/C=C1\CC1Br → CC1C[N-]N1.[NH2+]=C[C@H]1C[C@@H]1Br: 126 ± 9, 156 ± 9
- BrOC1=C2CC21.O=C1CNC1=S → Br/[O+]=C1/[C@@H]2C[C@H]12.O=C1CN=C1[S-]: -24 ± 4, -12 ± 4